Computed reactions and their energies (gas phase, electronic energies; products apart; closed-shell steps only)

From C/C=C(/C)C(=C=O)C#N
→ CC1=C(C#N)C(=O)C1C: ΔE = -3.7 ± 0.7 kcal/mol  (ring closure (ring of 4))
→ C=C/C(C)=C(/C#N)C=O: ΔE = -1.3 ± 0.6 kcal/mol  ([1,5] hydrogen shift)
→ CC1=C(C#N)C(=O)CC1: ΔE = -28.7 ± 0.6 kcal/mol
→ CC1=CCC(=O)C1=C=N: ΔE = -4.0 ± 0.6 kcal/mol

From C#CCCCCCl
→ C=C=C.C=CCCl: ΔE = 25.8 ± 0.5 kcal/mol
→ C#CCCC=C.Cl: ΔE = 19.5 ± 0.5 kcal/mol  (loss of hydrogen chloride)
→ C1=C2CCCC12.Cl: ΔE = 36.2 ± 0.5 kcal/mol  (loss of hydrogen chloride)
→ C=C1CCCC1Cl: ΔE = -29.0 ± 0.5 kcal/mol
→ C#C.C=CCCCl: ΔE = 28.7 ± 0.5 kcal/mol  (loss of acetylene)

From C=C=C(ON)C(C)OC
→ C=C/C(=C/C)ON.C=O: ΔE = -4.1 ± 0.6 kcal/mol  (loss of formaldehyde)
→ CC#CC(C)OC.N=O: ΔE = 21.4 ± 2.1 kcal/mol
→ C#C/C(=C\C)ON.CO: ΔE = 14.7 ± 0.6 kcal/mol  (loss of methanol)

From O=C(O)CCC(Cl)B(O)O
→ Cl.O=C(O)C/C=C/B(O)O: ΔE = 20.1 ± 0.7 kcal/mol  (loss of hydrogen chloride)
→ O=C(CCCCl)OB(O)O: ΔE = -23.9 ± 0.7 kcal/mol
→ C=C(Cl)B(O)O.C=C(O)O: ΔE = 49.7 ± 0.7 kcal/mol
→ CCC(Cl)B(O)O.O=C=O: ΔE = -6.0 ± 0.7 kcal/mol  (loss of carbon dioxide)
→ OB(O)C(Cl)CC=C(O)O: ΔE = 24.6 ± 0.7 kcal/mol  ([1,3] hydrogen shift)
→ O.O=C=CCC(Cl)B(O)O: ΔE = 37.3 ± 0.7 kcal/mol  (loss of water)
→ CCC(Cl)B(O)OC(=O)O: ΔE = 1.9 ± 0.7 kcal/mol

From CCC(NC)OCC(C)C
→ CC(C)C=O.CCCNC: ΔE = 10.6 ± 0.7 kcal/mol
→ CC(C)C.CCC(=O)NC: ΔE = -16.3 ± 0.7 kcal/mol
→ C/N=C/OCC(C)C.CC: ΔE = 8.6 ± 0.7 kcal/mol  (loss of ethane)

From C#CC(N=N)/C(N)=N/CO
→ C#C/C=C(\N)NCO.N#N: ΔE = -55.9 ± 0.7 kcal/mol  (loss of nitrogen)
→ C=C=C/C(N)=N/CO.N#N: ΔE = -61.4 ± 0.7 kcal/mol  (loss of nitrogen)

From N[C@@H]([C@@H]1CS1)[C@H]1OS1
→ NC(C=O)C1CS1=S: ΔE = -17.2 ± 0.6 kcal/mol
→ N[C@H](/C=[O+]\[S-])[C@@H]1CS1: ΔE = 19.0 ± 0.6 kcal/mol  (ring opening)
→ N[C@H](C=S=O)[C@@H]1CS1: ΔE = -15.0 ± 0.6 kcal/mol  (ring opening)
→ N[C@H](C(=O)S)[C@@H]1CS1: ΔE = -38.4 ± 0.6 kcal/mol
→ C=C(S)[C@H](N)[C@H]1OS1: ΔE = 0.7 ± 0.6 kcal/mol

From O=C(/C=C(/[O-])C[SiH3])C[N+](=O)[O-]
→ O=C(C=[N+]([O-])[O-])CC(=O)C[SiH3]: ΔE = -0.4 ± 0.8 kcal/mol  ([1,3] hydrogen shift)